Calculated barriers (electronic energies, gas phase; relative to separate molecules; closed-shell steps only; machine-learned potential)

reaction, barrier (kcal/mol)
CCC1(OC)CCCO1 -> CCC1=CCCO1.CO | 62.6 ± 0.4
CCC1(OC)CCCO1 -> CC/C(=C/CCO)OC | 78.5 ± 0.4
CCC1(OC)CCCO1 -> C=CCC(O)(CC)OC | 88.3 ± 0.4
CCC1(OC)CCCO1 -> CCC(CCC=O)OC | 90.8 ± 0.4
CC1CCC=C1CO -> C.OCC1=CCC=C1 | 79.2 ± 0.3
CC1CCC=C1CO -> C[C@@]12CC[C@@H]1[C@@H]2CO | 79.8 ± 2.0
CC1CCC=C1CO -> C[C@@H]1CC[C@@H]2C[C@@]21O | 80.0 ± 2.0
CC1CCC=C1CO -> C=O.CC1C=CCC1 | 82.4 ± 2.0
CC1CCC=C1CO -> C=C1C=CCC1C.O | 86.3 ± 0.3
CC(=O)SC=O.CCB(N)O -> CCB(N)OC(C)=O.O=CS | 38.6 ± 0.8
CC(=O)SC=O.CCB(N)O -> CCB(O)NC(C)=O.O=CS | 41.1 ± 0.8
CCCC(C)(C)S -> C=C(C)CCC.S | 63.4 ± 0.5
CCCC(C)(C)S -> CCC=C(C)C.S | 65.5 ± 0.5
CCCC(C)(C)S -> CC(C)=S.CCC | 77.3 ± 0.5
CCCC(C)(C)S -> CCCC(C)CS | 86.2 ± 0.5
CCCC(C)(C)S -> C.CCCC(C)=S | 88.5 ± 2.1
CCCC(C)(C)S -> C.CC1(C)CCS1 | 91.9 ± 0.6
C[C@@H]([C@@H](O)Cl)N(C)N -> CC(C=O)N(C)N.Cl | 30.9 ± 0.6
C[C@@H]([C@@H](O)Cl)N(C)N -> C[C@@H](O)[C@@H](Cl)N(C)N | 67.2 ± 0.6
C[C@@H]([C@@H](O)Cl)N(C)N -> C/N=C(\C)C(O)Cl.N | 70.5 ± 0.6
C[C@@H]([C@@H](O)Cl)N(C)N -> C=CC(O)Cl.CNN | 71.0 ± 0.6
C[C@@H]([C@@H](O)Cl)N(C)N -> C/C(=C\Cl)N(C)N.O | 81.7 ± 0.6
C[C@@H]([C@@H](O)Cl)N(C)N -> CCN(C)N.O=CCl | 90.0 ± 0.6
S=C=NC=S -> [c-]1ncs[s+]1 | 22.4 ± 0.5
S=C=NC=S -> S=C1N=CS1 | 22.8 ± 0.3
S=C=NC=S -> N#CSC=S | 51.5 ± 0.3
S=C=NC=S -> N#CS.[C-]#[S+] | 55.7 ± 0.4
CC/N=C(\O)N1OC(=O)O1 -> CC/N=C(\O)N=O.O=C=O | 30.4 ± 0.7
CC/N=C(\O)N1OC(=O)O1 -> C.C=NC(=O)N1OC(=O)O1 | 58.1 ± 0.7
CSSC1=CCCCC1N=O -> CSS[C@@]12C=CCC[C@@H]1N2O | 36.3 ± 0.8
CSSC1=CCCCC1N=O -> C=S.O=NC1CCCCC1=S | 47.5 ± 0.8
CSSC1=CCCCC1N=O -> CS/[S+]=C1/C=CCCC1N[O-] | 48.7 ± 2.1
CSSC1=CCCCC1N=O -> CSSC1=CCCC/C1=N/O | 64.8 ± 0.8
CSSC1=CCCCC1N=O -> C=S.O=NC1CCCC=C1S | 71.7 ± 0.8
C=C(Br)OCF.C[C@@]1(N2OS2)C[C@@H]1O -> C[C@](Br)(OCF)O[C@H]1C[C@@]1(C)N1OS1 | 52.7 ± 1.0
C=C(Br)OCF.C[C@@]1(N2OS2)C[C@@H]1O -> C[C@@]1(N2OS2)C[C@@H]1OC[C@H](Br)OCF | 55.8 ± 1.0
CC(C)BC(C)C -> CCB(C)C(C)C | 47.0 ± 0.5
CC(C)BC(C)C -> CBC(C)C(C)C | 47.9 ± 0.5
CC(C)BC(C)C -> B=C(C)C.CCC | 53.9 ± 0.5
CC(C)BC(C)C -> C.C=CBC(C)C | 82.8 ± 2.1
CC1=NNC1F.CNN=C=C=S -> C/N=N/C=C=S.C=C=NNCF | 72.8 ± 0.9
COC(C)(Cl)/C=C1\CN1C -> C/N=C(\C=C(/C)Cl)COC | 46.9 ± 0.7
COC(C)(Cl)/C=C1\CN1C -> [CH2-][N+]1=C(CC(C)(Cl)OC)C1 | 55.9 ± 0.7